Easiest reactions found, calculated (gas phase, electronic energies; products apart; ±0.6 kcal/mol)

From C=C1[C@H](N=O)[C@@H](O)N1C

| product | barrier (kcal/mol) | reaction energy (kcal/mol) | kind |
|---|---|---|---|
| C=C1C=[N+]([O-])C(O)N1C | 38 | -30 | [1,2] shift of a group |
| C=C(/C=N/O)N(C)C=O | 39 | -38 |  |
| C/N=C(\C)C(C=O)N=O | 49 | -9 |  |
| C#CN(C)C(O)/C=N/O | 55 | 7 |  |
| C=C1/C(=N/O)C(O)N1C | 63 | -13 | [1,3] hydrogen shift |

From CC/C=C(C)\N=C(\C)O

| product | barrier (kcal/mol) | reaction energy (kcal/mol) | kind |
|---|---|---|---|
| CCC/C(C)=N\C(C)=O | 26 | -6 | [1,5] hydrogen shift |
| C/C=C/C(C)=N\C(C)O | 47 | 13 | [1,5] hydrogen shift |
| C/C=C\C(C)=N/C(C)O | 56 | 14 | [1,5] hydrogen shift |
| C.CCC=C=NC(C)=O | 70 | 26 | loss of methane |
| C=C=N/C(C)=C\CC.O | 79 | 35 | loss of water |